Calculated reactions, lowest barriers found (gas phase, no zero-point energy; products apart; closed-shell steps only; from a machine-learned potential, ±3 kJ/mol)

Reactions of CN(C)C(F)/C(Cl)=N\CN

| product | barrier (kJ/mol) | reaction energy (kJ/mol) | kind |
|---|---|---|---|
| C=N/C(Cl)=C(\F)N(C)C.N | 196 | 103 | loss of ammonia |

Reactions of CNCC/C(CS)=C(\C)O

| product | barrier (kJ/mol) | reaction energy (kJ/mol) | kind |
|---|---|---|---|
| C=C(CS)C(C)O.C=NC | 246 | 101 |  |
| C=C/C(CS)=C(\C)O.CN | 279 | 60 | loss of methylamine |
| C=C=C(CS)CCNC.O | 344 | 129 | loss of water |
| C.CNCCC(=C=O)CS | 385 | 76 | loss of methane |
| C[C@@H](O)[C@@]1(CS)CCNC1 | 432 | -50 |  |